Computed reactions and their energies (electronic energies, gas phase; reactants and products apart; closed-shell steps only; from a machine-learned potential)

reaction, reaction energy (kcal/mol)
C[C@]1(O)CC[C@@](Cl)(N=C=O)O1>>CC1(O)CC=C(N=C=O)O1.Cl,+17.7 ± 0.8
C[C@]1(O)CC[C@@](Cl)(N=C=O)O1>>CC(=O)CCC(O)(Cl)N=C=O,+2.1 ± 0.8
C[C@]1(O)CC[C@@](Cl)(N=C=O)O1>>C=C(O)CCC(O)(Cl)N=C=O,+18.1 ± 0.8
C[C@]1(O)CC[C@@](Cl)(N=C=O)O1>>CC1=CCC(Cl)(N=C=O)O1.O,+20.1 ± 0.8
C[C@]1(O)CC[C@@](Cl)(N=C=O)O1>>C=CC(C)(O)O/C(Cl)=N\C=O,+35.7 ± 0.8
C[C@]1(O)CC[C@@](Cl)(N=C=O)O1>>C.O=C=NC1(Cl)CCC(=O)O1,+3.7 ± 0.8
CN[N+]1(S[N-]C#N)C2BC21>>CNN1C=[BH-]C1/[S+]=N\C#N,-33.6 ± 0.7
C/C=C(\C)OC(O)N(N)S>>C/C=C(\C)O.NN(S)C=O,-1.3 ± 0.7
C/C=C(\C)OC(O)N(N)S>>CCC(C)=O.N/[N+]([S-])=C\O,-1.3 ± 0.7
C/C=C(\C)OC(O)N(N)S>>CC[C@]1(C)NN(S)[C@H](O)O1,-19.1 ± 0.7
C/C=C(\C)OC(O)N(N)S>>CC#CC.NN(S)C(O)O,+26.0 ± 0.7
CNCC#CSNC>>C=N.CNCC=C=S,+1.4 ± 0.6
CNCC#CSNC>>CN.CNC=C=C=S,-4.5 ± 0.6
CNCC#CSNC>>CNCC#C[NH+](C)[S-],+31.3 ± 0.6
C#CC(=C=C(O)NCC)CC>>C=C1C(CC)=C1/C(O)=N/CC,-5.5 ± 0.8
C#CC(=C=C(O)NCC)CC>>C#CC(=C=C([O-])[NH2+]CC)CC,+20.0 ± 0.8
C#CC(=C=C(O)NCC)CC>>C=C1C(CC)=C1/C(O)=N\CC,-9.3 ± 0.8
C#CC(=C=C(O)NCC)CC>>C#C.CCC#C/C(O)=N/CC,+18.5 ± 0.8
C#CC(=C=C(O)NCC)CC>>C#CC(C#CO)CC.CC=N,+31.6 ± 0.8
C#CC(=C=C(O)NCC)CC>>C=C.C=C=C=C=C(O)NCC,+30.0 ± 0.8
C#CC(=C=C(O)NCC)CC>>C#CC(=C=C=NCC)CC.O,+18.0 ± 0.8
C#CC(=C=C(O)NCC)CC>>CCNC#CC(=C=CO)CC,+5.8 ± 0.8
C=NC/C(=N/C)C(C)C>>CC(C)C1C=NCN1C,-14.7 ± 0.6
C=NC/C(=N/C)C(C)C>>C=N/C=C(/NC)C(C)C,-4.0 ± 0.6
C=NC/C(=N/C)C(C)C>>C=NC1(C(C)C)CN1C,+11.6 ± 0.6
C=NC/C(=N/C)C(C)C>>C.C=NC/C(=C\C)N=C,+19.5 ± 0.6
C/C(CO)=C1/CCO1>>C/C=C1/CCO1.C=O,+20.9 ± 0.3
C/C(CO)=C1/CCO1>>C/C=C1\CCO1.C=O,+21.4 ± 0.3
C/C(CO)=C1/CCO1>>C=C=C(C)CO.C=O,+26.8 ± 0.3
CSCC(C)(F)C=N>>CS/C=C(\C)C=N.F,+7.9 ± 0.6
CSCC(C)(F)C=N>>CS/C=C(/C)C=N.F,+9.6 ± 0.6
CSCC(C)(F)C=N>>C[C@]1(F)CSC[C@H]1N,-17.5 ± 0.6
CC(N=N)ON.NOC/C=C\S>>C[C@H](NN[C@H](C=S)CON)ON,-12.0 ± 0.9
O=C(Cl)C#CON1OP1>>O=C=C(PN=O)C(=O)Cl,-68.5 ± 2.1
C=Cc1cc(=O)so1.OC/C(O)=C\S>>C[C@H](c1cc(=O)so1)[C@](O)(C=S)CO,-24.1 ± 1.0
C=Cc1cc(=O)so1.OC/C(O)=C\S>>O=C1SOC2=CC[C@H](S)[C@](O)(CO)[C@H]12,-31.1 ± 1.0
CC(=O)N(C)C(=N)Cl>>CC(=O)N(C)C#N.Cl,+8.2 ± 0.6
CC(=O)N(C)C(=N)Cl>>C=C([O-])N(C)C(=[NH2+])Cl,+33.8 ± 0.6
CC(=O)N(C)C(=N)Cl>>C/N=C(/C)O.N#CCl,+31.8 ± 0.6
CC(=O)N(C)C(=N)Cl>>CNC(C)=O.N#CCl,+17.3 ± 0.6
CC(=O)N(C)C(=N)Cl>>C=C(O)N(C)C(=N)Cl,+21.7 ± 0.6
CC(=O)N(C)C(=N)Cl>>CC(=N)N(C)C(=O)Cl,-2.6 ± 0.6